Easiest reactions found, calculated (gas phase, no zero-point energy; products apart; ±0.6 kcal/mol)

{
  "reactant": "Cc1oc(=O)sc1O",
  "reactions_kcal_mol": [
    {
      "product": "CC(=O)C(O)=S.[C-]#[O+]",
      "reaction_energy": 6.8,
      "barrier": 44.0,
      "type": "retro-[4+1] cycloaddition"
    },
    {
      "product": "CC1OC(=O)SC1=O",
      "reaction_energy": -16.3,
      "barrier": 63.8,
      "type": "[1,3] hydrogen shift"
    },
    {
      "product": "CC(=C=O)OC(=O)S",
      "reaction_energy": 23.1,
      "barrier": 76.3
    }
  ]
}